Lowest calculated barriers found (gas phase, electronic energies; relative to separate molecules; from a machine-learned potential)

Start: [BH3-]OC1=[NH+]C(=O)C(c2ccco2)=C1
1. BOC1C=C(c2ccco2)C(=O)N1; ΔE = -22 ± 1 kcal/mol; barrier 23 ± 1 kcal/mol  ([1,3] hydrogen shift)
2. [BH3-]/[O+]=C(/C=C/c1ccco1)N=C=O; ΔE = +23 ± 1 kcal/mol; barrier 116 ± 1 kcal/mol

---

Start: C=CC=C=O.CS
1. C/C=C\C(=O)SC; ΔE = -35 ± 1 kcal/mol; barrier 21 ± 1 kcal/mol  (addition)
2. C=C/C=C(\O)SC; ΔE = -18 ± 1 kcal/mol; barrier 30 ± 1 kcal/mol  (addition)
3. C=CCC(=O)SC; ΔE = -32 ± 1 kcal/mol; barrier 31 ± 1 kcal/mol  (addition)
4. C/C=C/C(=O)SC; ΔE = -37 ± 1 kcal/mol; barrier 43 ± 2 kcal/mol  (addition)
5. [CH2-][SH+]C(C)C=C=O; ΔE = +34 ± 1 kcal/mol; barrier 49 ± 1 kcal/mol  (addition)
6. C=CC(C=O)CS; ΔE = -19 ± 1 kcal/mol; barrier 54 ± 2 kcal/mol  (addition)
7. CSCCC=C=O; ΔE = -20 ± 1 kcal/mol; barrier 57 ± 1 kcal/mol  (addition)